Isomers by computed energy, kJ/mol (electronic energies, gas phase; best shapes found; from a machine-learned potential)

O=CCC#[N+][O-]  0
C=C(C=O)N=O  25 ± 9
O=N[C@]12C[C@H]1O2  249 ± 2

O=CC1=C(C=S)CNCN1  0
O=C=C1NCNC/C1=C/S  83 ± 3
C=NC/C(=C/S)C(N)=C=O  123 ± 3
O=C=C1[NH2+]CNC/C1=C/[S-]  204 ± 3

CC1=NC(C#N)=C(C)C1  0
C=C1CC(C)C(C#N)=N1  33 ± 3
C=CCC(=C)N=C=C=N  314 ± 3

Cn1ccnc1S  0
CN1CC=NC1=S  27 ± 2
CSC1=NCC=N1  34 ± 2
C[N+]1=CCN=C1[S-]  104 ± 2
C=[N+]1CCN=C1[S-]  135 ± 2

CC(=O)OC(F)Cl  0
O=CCOC(F)Cl  108 ± 2
F[C@H](Cl)O[C@H]1CO1  177 ± 2

CC(CO)[Si](C)(C)Br  0
C[Si](C)(C)C(Br)CO  107 ± 2
C[Si](C)(C)C(O)CBr  118 ± 2

O=C(O/C=N/O)C(O)OC=S  0
O=N[C@@H](O)[C@@H]1O[C@@H](O)C(=O)S1  30 ± 3
O=N[C@H]1OC(=O)[C@H](O)O[C@@H]1S  52 ± 3
O=NCOC(=O)C(O)OC=S  62 ± 3
O=CC(=O)O[C@H](N=O)[C@H](O)S  65 ± 3
O=N[C@H]1O[C@]2(O)S[C@H]1O[C@H]2O  67 ± 3
O=NC(C=S)OC(=O)C(O)O  73 ± 3

CC(=O)OC(Br)CO  0
C[C@]1(O)OC[C@@H](Br)O1  14 ± 2
C[C@]1(O)OC[C@H](Br)O1  21 ± 2
C=C(O)OC(Br)CO  110 ± 2

CC(O)C1(C#N)CCC1  0
C[C@H]1O[C@@]12C=NCCC2  47 ± 3
CC1OC2=C1CCCN2  81 ± 3
CC(O)C1=C=NCCC1  160 ± 3

C/N=C(\N)C1(C(=P)NC)CC1  0
C/N=C(\P)C1(C(=N)NC)CC1  23 ± 3
C/N=C(\P)C1(/C(N)=N\C)CC1  36 ± 3